Isomers, calculated energies in kcal/mol (electronic energies, gas phase; best shapes found; ±0.6 kcal/mol)

isomer,energy
CC(=O)COC(=O)P,0.0
C=C(O)COC(=O)P,11.8
C=C(CO)OC(=O)P,16.6
CC(=O)COC(O)=P,18.0
C=C1COC(O)(P)O1,20.4
C=C(O)COC(O)=P,28.0

---

isomer,energy
C/C=C/C(C#N)=C(\F)Cl,0.0
N#C/C(=C(/F)Cl)C1CC1,10.3
F/C(Cl)=C1/[C]N[C@@H]2C[C@H]12,46.6

---

isomer,energy
CC1(C)OC=C1Cl,0.0
CC(C)=C=C(O)Cl,1.4
CC1(C)O/C1=C/Cl,4.9
CC(C)(O)C#CCl,7.9

---

isomer,energy
C=C(C=O)OC(=N)Br,0.0
C=C1CON=C(Br)O1,35.1
C=C=CONC(=O)Br,45.6
C=C=CO/N=C(/O)Br,57.7
C#CC[NH+]([O-])C(=O)Br,73.9

---

isomer,energy
O=C(F)[C@@H]1C[C@@H]1O,0.0
O=C(F)OC1CC1,0.9
O=CC/C=C(\O)F,5.4
O[C@@]1(F)O[C@H]2C[C@H]21,26.5
OC1(F)CC[C]O1,35.7

---

isomer,energy
CC1=CCSN1C(=O)F,0.0
C/C(=N\C(=O)F)C1CS1,2.5
C/C(=N/C(=O)F)C1CS1,3.2
CC1=N[C@@]2(F)O[C@@H]1CS2,8.1
C[C@@]12C=CSN1[C@@]2(O)F,30.6
C=C=CCS/N=C(/O)F,43.2

---

isomer,energy
CCC/C=C(\C#N)OC,0.0
C=CC(C#N)(CC)OC,2.9
C=C/C(=C/N=C/C)OC,16.7
CC/N=C1/CC=C1OC,24.5
C=CC(=C=NCC)OC,33.2
C/C=N\[C]/C(=C\C)OC,45.1
CC[NH+]1[C-]=C(OC)C=C1,61.3

---

isomer,energy
CCCc1ncns1,0.0
CCC/C(S)=N/C#N,18.0
CCCC(=S)N1C=N1,83.1

---

isomer,energy
CCCCC(O)C(C)=O,0.0
CC[C@@]1(C)OCC[C@@H]1O,7.0
CC/C(C)=C(\O)CCO,13.4
CCOC(C)(C=O)CC,15.1
CCC(C)OCCC=O,16.6
C/C=C(\C)C(O)CCO,16.9
C=C(CC)C(O)CCO,19.9

---

isomer,energy
C=CN1C(=C)CCC1C,0.0
C=CN(C=C)C(=C)CC,19.2
C=C[NH+](C=C)C(=C)[CH-]C,90.0
[CH-]=C[NH+](C=C)C(=C)CC,94.9
[CH-]=C(CC)[NH+](C=C)C=C,98.2